Calculated barriers (gas phase, no zero-point energy; relative to separate molecules; closed-shell steps only)

# C/C=C(/CCCl)[C@H]1C[C@@]1(C)O
* CC/C(=C\CC(C)=O)CCCl, barrier 1.21 ± 0.03 eV
* C[C@@H]1C[C@@](C)(O)C=C1CCCl, barrier 2.67 ± 0.09 eV  ([1,3] shift of a group)
* C=C/C(=C/C)[C@H]1C[C@@]1(C)O.Cl, barrier 2.73 ± 0.03 eV  (loss of hydrogen chloride)
* C=C/C(=C/CC(C)O)CCCl, barrier 2.90 ± 0.04 eV
* CC(=O)C[C@H]1[C@@H](C)[C@@H]1CCCl, barrier 3.32 ± 0.09 eV
* C/C=C(/CCCl)C1C=C1C.O, barrier 3.55 ± 0.03 eV  (loss of water)

# CCN(C#C[SiH3])NPCO
* CCN=C=C[SiH3].N=PCO, barrier 1.12 ± 0.03 eV
* C#CN(CC)NPCO[SiH3], barrier 2.04 ± 0.03 eV
* C=C.OCPNN=C=C[SiH3], barrier 2.14 ± 0.03 eV  (loss of ethylene)
* CCNC#C[SiH3].N=PCO, barrier 2.22 ± 0.03 eV
* C=PNN(C#C[SiH3])CC.O, barrier 2.30 ± 0.03 eV  (loss of water)

# N=C1CCNN1.O/N=C\CCl
* ONC(CCl)NC1=CCNN1, barrier 1.84 ± 0.03 eV  (addition)
* CCNNC(=N)O/N=C\CCl, barrier 3.52 ± 0.03 eV